Loss of formaldehyde, calculated (gas phase, no zero-point energy; products apart; closed-shell steps only; from a machine-learned potential, ±0.6 kcal/mol)

(reaction energy; kcal/mol)
- C=C(Cl)C1=CN(OC)SC1 → C=C(Cl)C1C=NSC1.C=O: -25
- C=C(O)/C=N\CO → C=C(O)C=N.C=O: 9
- C=NC(C)(CF)OC → C/N=C(\C)CF.C=O: 12
- O=C(O)CB/C(Cl)=N/CO → C=O.N=C(Cl)BCC(=O)O: 18
- COC(CBr)C(Cl)=C(Br)Br → C=O.Cl/C(=C\CBr)C(Br)Br: 8
- CO[C@]1(C)[C@@H](S)CCN1C → C=O.C[C@H]1[C@@H](S)CCN1C: 15
- CC1(CO)CC1=S → C=O.CC(C)=C=S: 6
- OCSC1(F)CC=CO1 → C=O.FC1(S)CC=CO1: 21
- COC(C)=C=C(O)S → C=O.CC#CC(O)S: 17
- C=C/C(OC)=C(/C)Br → C=O.CC=C=C(C)Br: 24
- CC1=CS[C@H](C=O)[C@H]1C → C=O.Cc1cscc1C: 11
- C/N=C(\Br)NCOC → C=O.CN(C)C(=N)Br: 15
- N/C=N/C=C/CCO → C/C=C/N=C/N.C=O: 18
- CCCCC(C)CCO → C=O.CCCCC(C)C: 17
- OCC(O)CC1CC1 → C=O.OCCC1CC1: 23
- CCCC(O)CO → C=O.CCCCO: 23
- O=C1CC(CCO)NCO1 → C=O.CC1CC(=O)OCN1: 20
- OCC(O)COC(F)(F)F → C=O.OCCOC(F)(F)F: 22
- OCC(O)COc1ccccc1 → C=O.OCCOc1ccccc1: 22
- OCC(O)Cc1ccc(Cl)cc1 → C=O.OCCc1ccc(Cl)cc1: 23
- C#CCC(O)CO → C#CCCO.C=O: 23
- COCC(O)CO → C=O.COCCO: 23